Easiest reactions found, calculated (electronic energies, gas phase; reactants and products apart)

product, barrier, reaction energy (eV)

**CC1=C=CCCC1O**
CC#CCCCC=O	1.62 ± 0.01	-0.79 ± 0.01
C#C[C@@]1(C)CC[C@H]1O	2.58 ± 0.09	-0.21 ± 0.01
CC1=CCCC#C1.O	3.23 ± 0.02	+1.14 ± 0.01
CCC=C=C(C)C=O	3.44 ± 0.02	-0.97 ± 0.01

---

**NCC1=COO1.NN=C=S**
N=NC(=S)C1(CN)COO1	1.44 ± 0.03	-0.60 ± 0.03